Computed reactions, easiest found (electronic energies, gas phase; reactants and products apart; closed-shell steps only)

reaction, barrier, reaction energy (kcal/mol)
C=C(C)C=C=O.CC(=S)C12O[S+]1[C-]2O -> C=C(C)CC(=O)C1(C(C)=S)OSC1=O | 20.3 ± 1.0 | -31.5 ± 1.0
C=C(C)C=C=O.CC(=S)C12O[S+]1[C-]2O -> CC(=S)[C@@]12OS[C@]1(O)CC(C)=CC2=O | 26.5 ± 1.0 | -39.3 ± 1.0
CS/C(N=C=CS)=C(\C)Cl -> CS[C@@]1([C@@H](C)Cl)N=C1C=S | 40.5 ± 0.7 | +8.1 ± 0.7
CS/C(N=C=CS)=C(\C)Cl -> CSC(/N=C1/CS1)=C(\C)Cl | 41.8 ± 0.7 | -7.3 ± 0.7
CS/C(N=C=CS)=C(\C)Cl -> CSC(/N=C/C=S)=C(\C)Cl | 55.4 ± 2.1 | -12.3 ± 0.7
CS/C(N=C=CS)=C(\C)Cl -> CS/C=C(\C)Cl.N#CC=S | 56.5 ± 0.7 | -0.3 ± 0.7
CS/C(N=C=CS)=C(\C)Cl -> C.C=C(Cl)C(=S)N=C=CS | 69.6 ± 2.1 | +18.9 ± 0.7
C=CC(O)(C#CNN)OC -> C=CC(=O)C#CNN.CO | 40.2 ± 0.7 | +3.7 ± 0.7
C=CC(O)(C#CNN)OC -> CO[C@@]1(O)C(=C=NN)[C@@H]1C | 45.3 ± 0.7 | -1.1 ± 0.7
C=CC(O)(C#CNN)OC -> CO[C@@]1(O)[C@H]2C[C@@]21[C]NN | 48.4 ± 0.7 | +24.7 ± 0.7
C=CC(O)(C#CNN)OC -> CO[C@@]1(O)C(=C=NN)[C@H]1C | 50.3 ± 0.7 | -1.0 ± 0.7
BrC1=NN1.F[C@@H]1C[C@H]1Br -> F[C@@H]1C[C@@H](Br)NC(Br)=N1 | 49.0 ± 2.1 | -108.0 ± 0.6